Calculated reactions, lowest barriers found (gas phase, no zero-point energy; reactants and products apart; from a machine-learned potential, ±0.3 kcal/mol)

reaction, barrier, reaction energy (kcal/mol)
C=CF.O >> CC(O)F  54.1  -24.6
C=CF.O >> C=CO.F  58.5  -3.4
C=CF.O >> OCCF  64.7  -12.6
C=CF.O >> C=C(O)F.[H][H]  101.0  +15.5
C=CF.O >> O/C=C/F.[H][H]  110.7  +26.4